Calculated reactions (electronic energies, gas phase; products apart; machine-learned potential, ±0.03 eV)

CCN(OC)O[N:1]([F:2])[CH2:3]CS>>CCN(OC)O/[N:1]=[CH:3]\CS.[FH:2]
broken N1–F2, C3–H4; formed F2–H4
barrier 1.48 eV, ΔE = -1.38 eV

CCN(OC)O[N:1]([F:2])[CH2:3]CS>>CCN(OC)O/[N:1]=[CH:3]/CS.[FH:2]
broken N1–F2, C3–H4; formed F2–H4
barrier 1.65 eV, ΔE = -1.38 eV

CON(C[CH3:1])O[N:2](CCS)[F:3]>>CON1C[CH2:1][N:2](CCS)O1.[FH:3]
broken C1–H4, N2–F3; formed C1–N2, F3–H4
barrier 2.31 eV, ΔE = -1.48 eV